Calculated relative energies of isomers, kcal/mol (gas phase, electronic energies; best shapes found; from a machine-learned potential, ±0.6 kcal/mol)

| isomer | energy |
|---|---|
| C=NC1(N)CNCN1C | 0.0 |
| C=N[C@H]1[C@@H](N)NCN1C | 1.2 |
| C=NC(=N)CNCNC | 6.7 |
| C=NCC(N)(N=C)NC | 11.7 |

---

| isomer | energy |
|---|---|
| CPC1(C#N)CCCO1 | 0.0 |
| C/P=C(\C#N)CCCO | 3.3 |
| CCCO/C(C#N)=P/C | 11.0 |
| C=CCC(O)(C#N)PC | 11.4 |
| CPC(=C=N)CCC=O | 19.8 |
| CP1C(=N)C12CCCO2 | 26.1 |
| CP[C@]12[C]N[C@H](CC1)O2 | 37.8 |

---

| isomer | energy |
|---|---|
| NOC1=NCC=C1S | 0.0 |
| C/N=C(/C=C=S)ON | 25.9 |
| C=NC1(ON)C=C1S | 60.1 |

---

| isomer | energy |
|---|---|
| CC1(C)OC(OCl)C1=S | 0.0 |
| CC1(C)O[C@]2(OCl)S[C@H]12 | 7.5 |
| CC1(C)S[C@]12O[C@@H]2OCl | 10.8 |

---

| isomer | energy |
|---|---|
| BC1OCCC1=O | 0.0 |
| BC(O)C(=O)C=C | 8.2 |
| [BH2-]1[O+]2[C@H]3CCO[C@@]132 | 13.6 |
| BC1OCC=C1O | 14.2 |
| [O+]#CC1[BH2-]CCO1 | 19.6 |

---

| isomer | energy |
|---|---|
| C[Si@H](Cl)N1C[C@@H]1O | 0.0 |
| C[SiH](O)C/C=N/Cl | 15.0 |
| C[SiH](CC=O)NCl | 33.6 |
| C[Si@H]1C[C@H](O)N1Cl | 43.5 |

---

| isomer | energy |
|---|---|
| CCP(Cl)C(C)=O | 0.0 |
| C=C(O)P(Cl)CC | 9.4 |
| CC(=O)P(C)CCl | 16.6 |

---

| isomer | energy |
|---|---|
| BC(C=N)(CCC)OC | 0.0 |
| CCC[C@]12[BH2-][C@H]1[NH2+]CO2 | 10.1 |
| [BH3-]C(=N)/C(CCC)=[O+]/C | 23.3 |

---

| isomer | energy |
|---|---|
| CC1C=CC=C(N=C=N)C1 | 0.0 |
| CC1(N=C=N)C=CC=CC1 | 2.2 |
| C[C@]12C[C@@H]3C=C[C@H]1N2C3=N | 5.5 |
| C[C@]12CCC=C[C@H]1N2C#N | 9.8 |
| C[C@]1(N=C=N)C=C[C@@H]2C[C@@H]21 | 14.8 |
| C[C@]12C[C@@H]3C=C[C@H]1C(=N)N32 | 36.3 |

---

| isomer | energy |
|---|---|
| C=C(C)C(=C)[Si](C)(C)N | 0.0 |
| C[Si](C)(N)[C@@]12C[C@@]1(C)C2 | 18.6 |
| CC1(C)C=C1[Si](C)(C)N | 25.4 |